Calculated relative energies of isomers, kcal/mol (gas phase, electronic energies; best shapes found)

C/N=N/C(C)C#CC(C)(C)O < C=NNC(C)C#CC(C)(C)O < C=NN[C@@H](C)/C=C1/C[C@@]1(C)O < [CH]NNC(C)C#CC(C)(C)O
0.0, 1.3 ± 0.8, 4.9 ± 0.8, 42.3 ± 0.8

CC1(O)C(=S)C=C1Br < C=C1C(=S)CC1(O)Br < CC1=C([S-])CC(Br)=[O+]1 < C[C@@]12O[C@]1(Br)CC2=S
0.0, 1.7 ± 0.6, 16.7 ± 2.1, 17.2 ± 0.6